Calculated reactions, lowest barriers found (gas phase, no zero-point energy; relative to separate molecules; closed-shell steps only; from a machine-learned potential)

**CC1CS1.NO**

| product | barrier (kcal/mol) | reaction energy (kcal/mol) |
|---|---|---|
| CC(CS)NO | 44 ± 1 | -20 ± 1 |


**CC(=O)C1CS1**

| product | barrier (kcal/mol) | reaction energy (kcal/mol) |
|---|---|---|
| C=[S+]/C=C(/C)[O-] | 51 ± 1 | 27 ± 1 |
| CC(=O)/C=C/S | 52 ± 2 | 0 ± 1 |
| CC(=O)CC=S | 54 ± 1 | 3 ± 1 |
| CC(=O)/C=C\S | 56 ± 2 | -2 ± 1 |
| C=C(S)C(C)=O | 60 ± 2 | 0 ± 1 |
| C=CSC(C)=O | 60 ± 2 | -2 ± 1 |
| CC1(O)[C-]2C[S+]21 | 68 ± 1 | 56 ± 1 |
| C/C(O)=C1/CS1 | 68 ± 1 | 20 ± 1 |
| C=C(O)C1CS1 | 69 ± 1 | 9 ± 1 |


**C=CC(=C)C.Clc1ccc(C2CS2)cc1**

| product | barrier (kcal/mol) | reaction energy (kcal/mol) |
|---|---|---|
| C=C(C)[C@@H]1C[C@H]2C=C(Cl)[C@@H]1C=C2[C@H]1CS1 | 35 ± 1 | 2 ± 1 |
| C=C[C@@]1(C)C[C@@H]2C=C(Cl)[C@H]1C=C2[C@H]1CS1 | 36 ± 1 | 5 ± 1 |